Computed barriers for different R in [R]CC(=O)F with phosphaethene (gas phase, electronic energies; relative to separate molecules; lowest routes found; machine-learned potential, ±0.6 kcal/mol)

R = dimethylamino: C=P.CN(C)CC(=O)F → C=PF.CN(C)CC=O

barrier, kcal/mol
C=P.CN(C)CC(=O)F → C=PF.CN(C)CC=O: 45.8
C=P.O=C(F)CO → C=PF.O=CCO: 45.8
C=P.O=C(F)Cc1cccs1 → C=PF.O=CCc1cccs1: 46.2
C=P.CC(C)CC(=O)F → C=PF.CC(C)CC=O: 46.3
C=P.CC(=O)F → C=PF.CC=O: 47.3
C=P.CSCC(=O)F → C=PF.CSCC=O: 47.9
C=P.O=C(F)CCCO → C=PF.O=CCCCO: 48.0
C=P.O=C(F)CB(O)O → C=PF.O=CCB(O)O: 49.7
C=P.O=C(O)CC(=O)F → C=PF.O=CCC(=O)O: 49.7
C=P.O=C(F)CC(F)(F)F → C=PF.O=CCC(F)(F)F: 50.1